Calculated reaction energies (gas phase, electronic energies; closed-shell steps only; machine-learned potential, ±0.02 eV)

**C[Si](C)(C)CC=[OH+]**
→ C=C[OH+][Si](C)(C)C: reaction energy -0.15 eV
→ CC(=[OH+])[Si](C)(C)C: reaction energy 0.19 eV
→ C[Si](C)(C)/C=C/[OH2+]: reaction energy 1.38 eV

**Nc1ccc(CC=[OH+])cc1**
→ N=C1C=CC(CC=[OH+])=CC1: reaction energy 1.57 eV